Lowest calculated barriers found (electronic energies, gas phase; reactants and products apart; closed-shell steps only)

Start: C=C([BH2-][s+]1occc1=O)CNC

| product | barrier (eV) | reaction energy (eV) | kind |
|---|---|---|---|
| CN/C=C1\[BH2-][S+]2OCC(C1)C2=O | 1.21 ± 0.04 | -0.75 ± 0.04 |  |


Start: OC1CP1O.SC1CN=CO1

| product | barrier (eV) | reaction energy (eV) | kind |
|---|---|---|---|
| O[C@H]1CP1O[C@@H]1NC[C@H](S)O1 | 1.21 ± 0.03 | -0.39 ± 0.03 | addition |
| O[C@H]1/C=N\C[C@@H](S)OP(O)C1 | 2.71 ± 0.03 | -1.56 ± 0.03 |  |
| C[C@H](O)P(O)[C@H]1N=CO[C@H]1S | 3.64 ± 0.03 | -1.21 ± 0.03 |  |


Start: CCC#CC(=S)C1CS1

| product | barrier (eV) | reaction energy (eV) | kind |
|---|---|---|---|
| CCC#C/C(S)=C/C=S | 1.98 ± 0.09 | -0.07 ± 0.03 |  |
| CCC#CC(=S)CC=S | 2.13 ± 0.03 | 0.19 ± 0.03 |  |
| CCC#CC(=S)/C=C\S | 2.14 ± 0.09 | -0.08 ± 0.03 |  |
| C=CSC(=C=C=S)CC | 2.17 ± 0.03 | -0.01 ± 0.03 |  |
| CC=C=C=C(S)C1CS1 | 2.38 ± 0.03 | 0.47 ± 0.03 | [1,5] hydrogen shift |
| C=C(S)C(=S)C#CCC | 2.69 ± 0.09 | -0.01 ± 0.03 |  |
| SC(=C=C1CC1)C1CS1 | 3.06 ± 0.03 | 0.97 ± 0.03 |  |
| C1=CS1.CCC=C=C=S | 3.49 ± 0.03 | 2.74 ± 0.03 |  |


Start: C=C1[C@H](C)[C@@H]1OCC

| product | barrier (eV) | reaction energy (eV) | kind |
|---|---|---|---|
| CC1=CC1C.CC=O | 2.53 ± 0.02 | 0.60 ± 0.01 | loss of acetaldehyde |
| C=CC(C=C)OCC | 2.67 ± 0.01 | -0.71 ± 0.01 |  |
| C=C=C(C)COCC | 2.89 ± 0.02 | -0.34 ± 0.01 |  |
| C=C=C(CC)OCC | 3.22 ± 0.02 | -0.45 ± 0.01 |  |
| C=C/C(=C/C)OCC | 3.24 ± 0.02 | -1.05 ± 0.01 |  |
| C=C/C(C)=C/OCC | 3.36 ± 0.01 | -1.13 ± 0.01 |  |


Start: NC(O)=C=C=O

| product | barrier (eV) | reaction energy (eV) | kind |
|---|---|---|---|
| NC(=O)C=C=O | 1.33 ± 0.02 | -0.90 ± 0.02 | [1,3] hydrogen shift |
| N.O=C=C=C=O | 1.92 ± 0.02 | 0.11 ± 0.02 | loss of ammonia |
| NC(=O)C#CO | 2.02 ± 0.02 | 0.64 ± 0.02 | [1,5] hydrogen shift |
| N=C(O)C=C=O | 2.06 ± 0.02 | -0.40 ± 0.02 | [1,3] hydrogen shift |
| N=C=C=C=O.O | 2.62 ± 0.02 | 0.89 ± 0.02 | loss of water |


Start: COCONC#CN

| product | barrier (eV) | reaction energy (eV) | kind |
|---|---|---|---|
| COC=O.N=C=CN | 0.76 ± 0.02 | -2.40 ± 0.02 |  |
| C=O.CO.N#C[C]N | 1.34 ± 0.03 | -0.55 ± 0.02 |  |
| C=O.C=O.N=C=CN | 1.88 ± 0.02 | -0.77 ± 0.03 |  |


Start: NC[C@H]1C=C=C[C@H](N)O1

| product | barrier (eV) | reaction energy (eV) | kind |
|---|---|---|---|
| C#C/C=C\N.NCC=O | 1.18 ± 0.03 | -0.22 ± 0.03 | retro-[4+2] cycloaddition |
| C#C/C=C\CN.NC=O | 1.34 ± 0.03 | -0.69 ± 0.03 | retro-[4+2] cycloaddition |
| C=N.NC1C=CC=CO1 | 1.67 ± 0.03 | -1.01 ± 0.03 |  |


Start: O[C@H]1[C@@H]2C[C@H](Br)[C@]12F

| product | barrier (eV) | reaction energy (eV) | kind |
|---|---|---|---|
| O[C@@H](Br)[C@@H]1CC=C1F | 1.69 ± 0.03 | -0.50 ± 0.02 |  |


Start: C[Si@](S)(Cl)[C@@]1(S)C[C@H](N)C1

| product | barrier (eV) | reaction energy (eV) | kind |
|---|---|---|---|
| C[Si](=S)[C@@]1(S)C[C@H](N)C1.Cl | 2.12 ± 0.03 | 2.14 ± 0.03 | loss of hydrogen chloride |
| C[C@@H](N)CC(=S)[Si@@](C)(S)Cl | 2.73 ± 0.03 | -0.26 ± 0.03 |  |
| C[C@H](N)CC(=S)[Si@@](C)(S)Cl | 2.76 ± 0.03 | -0.23 ± 0.03 |  |
| C[Si@](S)(Cl)C1=C[C@H](N)C1.S | 2.84 ± 0.03 | 1.07 ± 0.03 | loss of hydrogen sulfide |
| C[Si@](S)(Cl)[C@]1(S)C=CC1.N | 2.93 ± 0.03 | 0.87 ± 0.03 | loss of ammonia |
| C[Si@](S)(Cl)[C@@]1(S)C=CC1.N | 2.95 ± 0.03 | 0.83 ± 0.03 | loss of ammonia |
| C[Si](S)(Cl)[SH+][C-]1CC(N)C1 | 3.67 ± 0.09 | 2.59 ± 0.03 | [1,2] shift of a group |
| C[C@@](S)(CC=N)[Si@@](C)(S)Cl | 3.88 ± 0.03 | -0.27 ± 0.03 |  |


Start: C/C=N/C(C)(C)F

| product | barrier (eV) | reaction energy (eV) | kind |
|---|---|---|---|
| C=C(C)/N=C/C.F | 2.09 ± 0.02 | 0.87 ± 0.02 | loss of hydrogen fluoride |
| CC#[N+][C-](C)C.F | 2.09 ± 0.02 | 2.10 ± 0.02 | loss of hydrogen fluoride |
| C=CNC(C)(C)F | 3.06 ± 0.02 | 0.24 ± 0.02 | [1,3] hydrogen shift |


Start: O/N=C(/F)CCS

| product | barrier (eV) | reaction energy (eV) | kind |
|---|---|---|---|
| [O-]/[NH+]=C(/F)CCS | 1.92 ± 0.02 | 0.64 ± 0.02 |  |
| C=C(F)NO.C=S | 2.19 ± 0.02 | 1.76 ± 0.02 |  |
| C=C/C(F)=N\O.S | 3.19 ± 0.02 | 0.82 ± 0.02 | loss of hydrogen sulfide |
| F.ON=C=CCS | 3.56 ± 0.02 | 1.32 ± 0.02 | loss of hydrogen fluoride |


Start: CC1S/C1=N/Cl

| product | barrier (eV) | reaction energy (eV) | kind |
|---|---|---|---|
| CC(Cl)C1=NS1 | 1.44 ± 0.02 | -0.26 ± 0.02 |  |
| C=C/C(S)=N\Cl | 2.28 ± 0.02 | -0.25 ± 0.02 |  |